Calculated reaction energies (gas phase, no zero-point energy; relative to separate molecules; products apart, ions in contact; closed-shell steps only)

Reactant: CC[C@@]1(C=S)[C@H](C)[C@@H]1O
Product: CC/C(=C/S)C(C)C=O
Reaction energy: -13.9 ± 0.6 kcal/mol

Reactant: CC[C@@]1(C=S)[C@H](C)[C@@H]1O
Product: C=CC(O)/C(=C\S)CC
Reaction energy: -2.2 ± 0.6 kcal/mol

Reactant: CC[C@@]1(C=S)[C@H](C)[C@@H]1O
Product: CCC(=C=S)C(C)CO
Reaction energy: -3.0 ± 0.7 kcal/mol

Reactant: CC[C@@]1(C=S)[C@H](C)[C@@H]1O
Product: C=CC(O)/C(=C/S)CC
Reaction energy: -3.7 ± 0.6 kcal/mol

Reactant: CC[C@@]1(C=S)[C@H](C)[C@@H]1O
Product: CC[C@@]12[C@H](C)[C@@H]1O[C@@H]2S
Reaction energy: 15.8 ± 0.7 kcal/mol


Reactant: C=C=NNC
Product: C=N.CC#N
Reaction energy: -30.7 ± 0.4 kcal/mol

Reactant: C=C=NNC
Product: C=C/N=N/C
Reaction energy: -12.2 ± 0.4 kcal/mol

Reactant: C=C=NNC
Product: CC#[N+][N-]C
Reaction energy: 8.3 ± 0.3 kcal/mol


Reactant: CCC(=O)C1(OC)C[BH2-][NH2+]C1
Product: CCC(=O)C1=C[NH2+][BH2-]C1.CO
Reaction energy: 19.7 ± 0.8 kcal/mol

Reactant: CCC(=O)C1(OC)C[BH2-][NH2+]C1
Product: CCC(=O)C(C)(CBN)OC
Reaction energy: -22.6 ± 0.8 kcal/mol

Reactant: CCC(=O)C1(OC)C[BH2-][NH2+]C1
Product: CCC1(OC)C[BH2-][NH2+]C1.[C-]#[O+]
Reaction energy: 6.3 ± 0.8 kcal/mol


Reactant: CN1NCC1S.O=C(S)Br
Product: CN1[NH2+]CC1S.O=C([S-])Br
Reaction energy: -0.8 ± 0.7 kcal/mol

Reactant: CN1NCC1S.O=C(S)Br
Product: C[NH+]1NCC1S.O=C=S.[Br-]
Reaction energy: -30.6 ± 0.8 kcal/mol

Reactant: CN1NCC1S.O=C(S)Br
Product: CN1NC[C@@H]1S[C@](O)(S)Br
Reaction energy: 3.1 ± 0.7 kcal/mol


Reactant: CC#COC1CCO1
Product: C1=COC1.CC=C=O
Reaction energy: -0.2 ± 0.3 kcal/mol

Reactant: CC#COC1CCO1
Product: CC(=C=O)C1CCO1
Reaction energy: -32.0 ± 0.3 kcal/mol

Reactant: CC#COC1CCO1
Product: C=C.CC#COC=O
Reaction energy: -0.8 ± 0.3 kcal/mol

Reactant: CC#COC1CCO1
Product: CC(=C=O)CCC=O
Reaction energy: -50.2 ± 0.3 kcal/mol

Reactant: CC#COC1CCO1
Product: CC#COCCC=O
Reaction energy: -12.8 ± 0.3 kcal/mol

Reactant: CC#COC1CCO1
Product: C=COC#CC.C=O
Reaction energy: 16.9 ± 0.3 kcal/mol


Reactant: C[C@H]1[C@@H](CCl)N2CN(O)[C@H]1N2
Product: C=NO.C[C@@H]1C=[NH+][N-][C@@H]1CCl
Reaction energy: 33.2 ± 0.8 kcal/mol

Reactant: C[C@H]1[C@@H](CCl)N2CN(O)[C@H]1N2
Product: C[C@@H]1C=NN(CNO)[C@@H]1CCl
Reaction energy: -0.8 ± 0.8 kcal/mol

Reactant: C[C@H]1[C@@H](CCl)N2CN(O)[C@H]1N2
Product: C[C@@]12[C@@H]3NN(CN31)[C@@H]2CCl.O
Reaction energy: -14.5 ± 0.8 kcal/mol

Reactant: C[C@H]1[C@@H](CCl)N2CN(O)[C@H]1N2
Product: C[C@H]1[C@@H](CCl)N(C)N[C@@H]1N=O
Reaction energy: 17.0 ± 0.8 kcal/mol

Reactant: C[C@H]1[C@@H](CCl)N2CN(O)[C@H]1N2
Product: C[C@@H]1CNN(CN=O)[C@@H]1CCl
Reaction energy: 19.2 ± 0.8 kcal/mol


Reactant: ClC#CC1C=CC1
Product: C=C/C=C/C#CCl
Reaction energy: -14.7 ± 0.5 kcal/mol

Reactant: ClC#CC1C=CC1
Product: C=C/C=C\C#CCl
Reaction energy: -14.9 ± 0.5 kcal/mol

Reactant: ClC#CC1C=CC1
Product: Cl/C=C1/[C@H]2C=C[C@@H]12
Reaction energy: 8.8 ± 0.5 kcal/mol


Reactant: C#CC(C)CS.ClC1=CSC1
Product: CC(=C=C[C@@H]1SC[C@H]1Cl)CS
Reaction energy: -33.4 ± 0.8 kcal/mol

Reactant: C#CC(C)CS.ClC1=CSC1
Product: CC(=C=CC1(Cl)CSC1)CS
Reaction energy: -30.0 ± 0.8 kcal/mol

Reactant: C#CC(C)CS.ClC1=CSC1
Product: C=C([C@@H]1SC=C1Cl)[C@@H](C)CS
Reaction energy: -39.0 ± 0.8 kcal/mol

Reactant: C#CC(C)CS.ClC1=CSC1
Product: C=C([C@@H]1SC=C1Cl)[C@H](C)CS
Reaction energy: -38.2 ± 0.8 kcal/mol


Reactant: CNOC(S)C=O
Product: CNO.O=CC=S
Reaction energy: 16.6 ± 0.5 kcal/mol

Reactant: CNOC(S)C=O
Product: CN.O=CC(=O)S
Reaction energy: -32.9 ± 0.5 kcal/mol

Reactant: CNOC(S)C=O
Product: C=N.O=CC(O)S
Reaction energy: -20.6 ± 0.5 kcal/mol


Reactant: C1=NCNOC1
Product: [O-][NH+]1CC=NC1
Reaction energy: 13.7 ± 0.4 kcal/mol

Reactant: C1=NCNOC1
Product: C=CNCN=O
Reaction energy: 14.0 ± 0.4 kcal/mol

Reactant: C1=NCNOC1
Product: N=C/N=C\CO
Reaction energy: -30.6 ± 0.4 kcal/mol

Reactant: C1=NCNOC1
Product: NC/N=C\C=O
Reaction energy: -27.3 ± 0.4 kcal/mol

Reactant: C1=NCNOC1
Product: NC1N=CCO1
Reaction energy: -41.8 ± 0.4 kcal/mol

Reactant: C1=NCNOC1
Product: C1=NC=NOC1.[H][H]
Reaction energy: 23.0 ± 0.4 kcal/mol


Reactant: COOC(=S)S.CSC#CBr
Product: COOC(=S)SC(Br)[C]SC
Reaction energy: 1.6 ± 0.8 kcal/mol


Reactant: CC#CC(S)(/C=C/C)N=S
Product: CC#CC1(/C=C/C)SN1S
Reaction energy: -3.5 ± 2.1 kcal/mol

Reactant: CC#CC(S)(/C=C/C)N=S
Product: C#CC.CC#C/C(S)=N\S
Reaction energy: 10.3 ± 2.1 kcal/mol

Reactant: CC#CC(S)(/C=C/C)N=S
Product: CC#C[C@@]1(N=S)S[C@@H]1CC
Reaction energy: -7.7 ± 2.1 kcal/mol

Reactant: CC#CC(S)(/C=C/C)N=S
Product: C=C[C@@H]1/C(=C/C)[C@@]1(S)N=S
Reaction energy: -1.2 ± 2.1 kcal/mol